[1,3] shift of a group, calculated (gas phase, no zero-point energy; closed-shell steps only)

barrier, reaction energy in kcal/mol
C=CC/N=C/OC(F)(F)F>>C=CCN(C=O)C(F)(F)F  64.5 ± 0.7  -14.7 ± 0.7
C/N=C(\[SiH2]C)PC>>C[SiH2]C(=P)N(C)C  71.8 ± 0.5  2.5 ± 0.5
CPO/C(N)=C(\C)Cl>>CPC(C)(Cl)C(N)=O  33.4 ± 0.6  -17.6 ± 0.6
ClC/N=C/Br>>C=NC(Cl)Br  51.5 ± 0.3  4.3 ± 0.3
Cl/C=[O+]\Cc1ccncc1>>C=[O+]C(Cl)c1ccncc1  41.2 ± 0.8  9.4 ± 0.7
CCC(C)C#COCN>>CCC(C)C(=C=O)CN  36.2 ± 0.6  -30.4 ± 0.6